Lowest calculated barriers found (gas phase, electronic energies; relative to separate molecules; products apart, ions in contact; closed-shell steps only; from a machine-learned potential)

C=C(C=O)OC.CC(O)C=C=N
  CO[C@](C)(C=O)[C@H](C#N)[C@H](C)O   barrier 18.1 ± 0.8 kcal/mol; reaction energy -44.7 ± 0.8 kcal/mol  (addition)

---

C=COC1(OCC)CN1
  CC=O.CCOC1=NC1   barrier 41.6 ± 0.6 kcal/mol; reaction energy 12.1 ± 0.6 kcal/mol  (loss of acetaldehyde)
  C=CO/C(=[NH+]\[CH2-])OCC   barrier 52.2 ± 0.7 kcal/mol; reaction energy 29.8 ± 0.6 kcal/mol  (ring opening)
  C=CO.CCOC1=NC1   barrier 60.1 ± 0.6 kcal/mol; reaction energy 21.4 ± 0.6 kcal/mol
  C=CO/C(=N\C)OCC   barrier 64.7 ± 0.6 kcal/mol; reaction energy -21.5 ± 0.6 kcal/mol
  CC=O.CCOC1=CN1   barrier 71.0 ± 0.6 kcal/mol; reaction energy 51.1 ± 0.6 kcal/mol  (loss of acetaldehyde)
  C=CO.CCOC1=CN1   barrier 77.5 ± 0.6 kcal/mol; reaction energy 60.4 ± 0.6 kcal/mol
  C#C.CCOC1(O)CN1   barrier 87.3 ± 0.6 kcal/mol; reaction energy 31.4 ± 0.6 kcal/mol  (loss of acetylene)

---

O=CC(O)(Cl)OO
  Cl.O=CC(=O)OO   barrier 29.9 ± 0.5 kcal/mol; reaction energy 1.9 ± 0.5 kcal/mol  (loss of hydrogen chloride)

---

BN(C)[SiH2]C(N)(F)OOC[SiH3]
  BN(C)[SiH2]OC(=[NH2+])F.[O-]C[SiH3]   barrier 19.7 ± 2.1 kcal/mol; reaction energy -13.4 ± 2.1 kcal/mol

---

CB/N=C(/F)Cl.O[C@H]1C[C@@H]1Br
  CB/N=C(/F)O[C@H]1C[C@@H]1Br.Cl   barrier 33.8 ± 0.8 kcal/mol; reaction energy -10.5 ± 0.8 kcal/mol
  CBN[C@@](F)(Cl)O[C@H]1C[C@@H]1Br   barrier 39.1 ± 0.8 kcal/mol; reaction energy -26.6 ± 0.8 kcal/mol  (addition)
  CB/N=C(\Cl)O[C@H]1C[C@@H]1Br.F   barrier 44.8 ± 0.8 kcal/mol; reaction energy -9.9 ± 0.8 kcal/mol
  CB/N=C(\Cl)C[C@H](Br)[C@@H](O)F   barrier 51.6 ± 0.8 kcal/mol; reaction energy -44.8 ± 0.8 kcal/mol
  CBN1[C@@H](O)C[C@H](Br)[C@]1(F)Cl   barrier 58.4 ± 0.8 kcal/mol; reaction energy -51.9 ± 0.8 kcal/mol

---

C/C(O)=C\CF.S=NN1C=C1
  CC(=O)C(CF)N(S)N1C=C1   barrier 10.0 ± 0.8 kcal/mol; reaction energy -29.4 ± 0.8 kcal/mol  (addition)
  CC(O)(/C=C/F)SNN1C=C1   barrier 20.2 ± 0.8 kcal/mol; reaction energy -23.5 ± 0.8 kcal/mol  (addition)

---

C=C/N=C(\C)[SiH2]C#CCCO
  C=C=C[SiH2]/C(C)=N/C=C.C=O   barrier 48.9 ± 0.8 kcal/mol; reaction energy 26.3 ± 0.8 kcal/mol  (loss of formaldehyde)

---

C[C@H]1C(C)(C)C[C@@H](C)[C@@]1(C)F
  C=C1[C@H](C)CC(C)(C)[C@@H]1C.F   barrier 54.6 ± 0.8 kcal/mol; reaction energy 18.0 ± 0.8 kcal/mol  (loss of hydrogen fluoride)
  C=C(C)[C@H](C)[C@](C)(F)C(C)C   barrier 109.3 ± 0.8 kcal/mol; reaction energy 20.9 ± 0.8 kcal/mol
  C=C(F)C(C)C(C)(C)CCC   barrier 112.4 ± 0.8 kcal/mol; reaction energy 23.8 ± 0.8 kcal/mol

---

COCC1OP1.F/C(Cl)=C1/CN1
  COC[C@H]1OP1[C@]1([C@@H](F)Cl)CN1   barrier 23.0 ± 0.9 kcal/mol; reaction energy -47.0 ± 0.8 kcal/mol  (addition)

---

CNN1CCNC1
  C=NCCNNC   barrier 63.9 ± 0.5 kcal/mol; reaction energy 10.9 ± 0.5 kcal/mol
  C1CNCN1.C=N   barrier 69.7 ± 0.5 kcal/mol; reaction energy -0.9 ± 0.5 kcal/mol
  C=CN(CN)NC   barrier 83.2 ± 0.5 kcal/mol; reaction energy 5.0 ± 0.5 kcal/mol

---

CCC(=C=O)CC1CC1
  CC[C@]12C[C@H]1CCC2=O   barrier 47.4 ± 0.4 kcal/mol; reaction energy -27.9 ± 0.4 kcal/mol
  CC[C@H]1C[C@@H]2C[C@@H]2C1=O   barrier 64.5 ± 0.4 kcal/mol; reaction energy -25.9 ± 0.4 kcal/mol
  C=C(C)CC(=C=O)CC   barrier 70.3 ± 2.0 kcal/mol; reaction energy -9.1 ± 0.4 kcal/mol
  C=CCCC(=C=O)CC   barrier 71.7 ± 2.0 kcal/mol; reaction energy -5.1 ± 0.4 kcal/mol

---

CCC(COC)/C(O)=C(/N)S
  CCC(COC)/C(O)=C(/[NH3+])[S-]   barrier 39.7 ± 0.8 kcal/mol; reaction energy 18.9 ± 0.8 kcal/mol  ([1,3] hydrogen shift)
  CCC(COC)C(O)=C=N.S   barrier 69.0 ± 0.8 kcal/mol; reaction energy 38.0 ± 0.8 kcal/mol  (loss of hydrogen sulfide)
  CCC(COC)/C(O)=C(/[NH-])[SH2+]   barrier 78.5 ± 0.9 kcal/mol; reaction energy 72.8 ± 0.8 kcal/mol  ([1,3] hydrogen shift)